Isomers by computed energy, kcal/mol (gas phase, no zero-point energy; best shapes found; machine-learned potential, ±0.6 kcal/mol)

C=NC(=S)NC(C)C < C=N/C(S)=N\C(C)C < C=[NH+]/C([S-])=N/C(C)C < C/N=C(/[S-])[NH+]=C(C)C < CC(C)/N=C1\SN1C
0.0, 16.2, 22.0, 27.1, 34.0

---

CC/C=N/C(=S)NC < C=N/C(S)=N\CCC < CCCN1S/C1=N\C
0.0, 21.2, 38.1

---

CC[C@H]1N2P1OC[C@@]2(C)N < CCC1=NC(C)(N)COP1 < CCC(=N)POCC(C)=N < CC/C(=N/C(C)=N)POC < CCC1=NC(C)([NH3+])CO[P-]1
0.0, 1.1, 16.3, 17.1, 27.0

---

CC(=N)C(=C=O)C=O < C/C(C=C=O)=N\C=O < CC(=C=C=O)NC=O < CC(=C=C=O)/N=C/O ≈ CC#CC(=O)OC=N
0.0, 1.6, 5.3, 19.3, 19.3